Isomers, calculated energies in kcal/mol (electronic energies, gas phase; best shapes found)

CC1(N)OC(=O)CC1=N  0.0
C/C(N)=C1/CC(=O)ON1  45.9 ± 0.6
C/C(N)=C(/CC=O)N=O  60.3 ± 0.6
CC(=N)[C@@]12C[C@]1(O)ON2  95.8 ± 0.6

CC#CC(=S)C(=O)Br  0.0
C=C=C=C(S)C(=O)Br  5.7 ± 0.6
CC(Br)=C=C1SC1=O  12.2 ± 0.6
CC1=C=C2SC2(Br)O1  67.8 ± 0.6

CN(Cl)C1(C)CN=CCSN1  0.0
C=CN1CC(C)(N(C)Cl)NS1  9.9 ± 2.1
C=CNCC(C)(N=S)N(C)Cl  27.9 ± 2.1

C=CN(C)C#CN  0.0
C[N+]1=CCC(N)=[C-]1  3.4 ± 0.5
CC1C(=C=N)N1C  6.3 ± 0.5
C=CN(C)[C]C=N  9.9 ± 0.5

C=COC(=O)CC(C)=O  0.0
C=COC(=O)CCC=O  3.9 ± 0.4
C=COC(=O)/C=C/CO  15.7 ± 0.4
C=COC(=O)CC1CO1  27.4 ± 0.4
C=CO/C(O)=C\C1CO1  53.3 ± 0.4

C[C@@H]1OCC[C@@H](F)C1=S  0.0
C/C=C(\S)C(F)CC=O  2.9 ± 0.7
C/C=C(/S)C(F)CC=O  5.1 ± 0.6
C=CC(=S)C(F)CCO  11.8 ± 0.6
C=COCCC(F)C=S  23.5 ± 0.6
CC(C=S)OC/C=C/F  25.5 ± 0.6

C=CC#CC(F)(Cl)C(C)=O  0.0
CC(=O)CC=C=C=C(F)Cl  7.5 ± 0.7
C=CC1=C=C(F)C(C)(Cl)O1  23.4 ± 0.7
C=C1OCCC#CC1(F)Cl  28.0 ± 0.7
C=C=C=C1[C@](C)(O)[C@]1(F)Cl  37.7 ± 0.7

C=COC(=O)Cc1ccco1  0.0
C=CO/C(O)=C/c1ccco1  17.6 ± 0.4
C=C=CC(=O)CC(=O)OC=C  25.9 ± 0.5
C=COC(=O)CC=C=CC=O  29.2 ± 0.5
C=COC(=O)C=C=C/C=C\O  34.8 ± 0.5
O=C1C[C@@]23C=C[C@@H](O2)[C@H](C3)O1  52.4 ± 0.5

C#CC(=C=C=C)CC(C)C=O  0.0
C=C=C1O[C@@H]2C=C=C1C[C@H]2C  23.6 ± 0.5
C=C=C1O[C@@H]2C=C=C1C[C@@H]2C  24.3 ± 0.5

O/C=C(\O)CCl  0.0
C=C(O)C(O)Cl  0.6 ± 0.4
OC/C(O)=C/Cl  2.5 ± 0.4
O[C]C(O)CCl  45.1 ± 0.4